Easiest reactions found, calculated (gas phase, no zero-point energy; reactants and products apart; closed-shell steps only; machine-learned potential)

reaction, barrier, reaction energy (kcal/mol)
CC(=O)CSSCOC(C)=O -> CC(=O)OCSS/C=C(\C)O | 62 ± 1 | +7 ± 1
CC(=O)CSSCOC(C)=O -> CC(=O)C=S.CC(=O)OCS | 66 ± 1 | +28 ± 1
CC(=O)CSSCOC(C)=O -> C=S.CC(=O)OCSC(C)=O | 67 ± 1 | +26 ± 1
CC(=O)CSSCOC(C)=O -> C=C(O)CSSCOC(C)=O | 71 ± 1 | +10 ± 1
CC(=O)CSSCOC(C)=O -> CC(=O)CS.CC(=O)OC=S | 75 ± 2 | +23 ± 1
CC(=O)CSSCOC(C)=O -> CC(=O)CSSC=O.CC=O | 75 ± 1 | +25 ± 1
CC(=O)CSSCOC(C)=O -> C=C(O)OCSSCC(C)=O | 77 ± 1 | +28 ± 1
CC(=O)CSSCOC(C)=O -> C=C=O.CC(=O)CSSCO | 77 ± 1 | +38 ± 1
CSSCC(F)F -> CSS/C=C/F.F | 67 ± 1 | +21 ± 1
CSSCC(F)F -> CS.FC(F)C=S | 68 ± 1 | +33 ± 1
CSSCC(F)F -> C=S.FC(F)CS | 73 ± 1 | +32 ± 1
CSSCC(F)F -> CSSC(F)CF | 75 ± 1 | +9 ± 1
C=C(O)OCC=O -> O=C1CC(O)CO1 | 31 ± 1 | -32 ± 1
C=C(O)OCC=O -> C=C=O.O=CCO | 48 ± 1 | +11 ± 1
C=C(O)OCC=O -> CC(=O)OCC=O | 49 ± 1 | -27 ± 1
C=C(O)OCC=O -> C=C(O)O/C=C/O | 74 ± 1 | +10 ± 1
C/C=N/C(O)(OC)C(C)=O -> C/C=N/C(=O)C(C)=O.CO | 47 ± 1 | +13 ± 1
C/C=N/C(O)(OC)C(C)=O -> CC#N.CO/C(O)=C(\C)O | 51 ± 1 | +19 ± 1
CNOC(F)(Cl)CF -> CNO/C(F)=C\F.Cl | 53 ± 1 | +28 ± 1
CNOC(F)(Cl)CF -> C=N.OC(F)(Cl)CF | 57 ± 1 | -19 ± 1
CNOC(F)(Cl)CF -> C[NH2+][O-].F/C=C(\F)Cl | 59 ± 1 | +53 ± 1
CNOC(F)(Cl)CF -> CNO/C(Cl)=C/F.F | 64 ± 1 | +24 ± 1
CNOC(F)(Cl)CF -> CNF.O=C(Cl)CF | 74 ± 2 | +17 ± 1
CNOC(F)(Cl)CF -> CNO[C@H](F)[C@@H](F)Cl | 86 ± 1 | 0 ± 1
CP(C)CSSCC=O -> CP(C)CS.O=CC=S | 58 ± 1 | +31 ± 1
CP(C)CSSCC=O -> C=S.CP(C)CSC=O | 61 ± 1 | +27 ± 1
CP(C)CSSCC=O -> CP(C)CSS/C=C/O | 67 ± 1 | +8 ± 1
CP(C)CSSCC=O -> CP(C)C=S.O=CCS | 71 ± 1 | +28 ± 1
CP(C)CSSCC=O -> CP(C)SCSCC=O | 72 ± 1 | -3 ± 1
C[C@H](N)N[C@@H](CN)CO -> C/C=N\C(CN)CO.N | 57 ± 1 | +13 ± 1
CC1=C(Cl)SSN[Si]12NO2 -> Cc1[nH][si](=O)[nH]ssc1Cl | 38 ± 2 | -51 ± 1
CC1=C(Cl)SSN[Si]12NO2 -> CC1=C(Cl)SS[N-][Si]12[NH2+]O2 | 55 ± 1 | +22 ± 1
CC1=C(Cl)SSN[Si]12NO2 -> C=C(C(=S)Cl)[Si]1(NS)NO1 | 56 ± 1 | +21 ± 1
CC1=C(Cl)SSN[Si]12NO2 -> CC1=C(Cl)SSN[SiH]1N=O | 75 ± 2 | +36 ± 2
CC(S)(Cl)CN.ClC1=C2SCN2N1 -> CC(S)(Cl)CN.ClC1=NN2CSC12 | 19 ± 1 | -27 ± 1
COCSSCc1ccc(C(F)(F)F)cc1 -> C=S.COSCc1ccc(C(F)(F)F)cc1 | 76 ± 2 | +42 ± 1
COCSSCc1ccc(C(F)(F)F)cc1 -> C.O=CSSCc1ccc(C(F)(F)F)cc1 | 92 ± 2 | -5 ± 1
COCSSCc1ccc(C(F)(F)F)cc1 -> COCSSCC1=C=CC(C(F)(F)F)=CC1 | 111 ± 1 | +76 ± 1
CC(=S)OC(C)(O)Br -> CC(=O)Br.CC(=O)S | 17 ± 1 | 0 ± 1
CC(=S)OC(C)(O)Br -> Br.CC(=O)OC(C)=S | 26 ± 1 | +6 ± 1
CC(=S)OC(C)(O)Br -> CC(=O)O.CC(=S)Br | 38 ± 1 | +1 ± 1
CC(=S)OC(C)(O)Br -> C=C(O)Br.CC(=O)S | 43 ± 1 | +21 ± 1
C#CC(C)(CO)CBr -> C=C=C(C)CBr.C=O | 46 ± 1 | +18 ± 1
C#CC(C)(CO)CBr -> C#CC(Br)(CC)CO | 70 ± 1 | +1 ± 1
C#CC(C)(CO)CBr -> CC1(CO)C/C1=C\Br | 75 ± 2 | +4 ± 1
C#CC(C)(CO)CBr -> C=C1OCC1(C)CBr | 77 ± 1 | -10 ± 1
C#CC(C)(CO)CBr -> CC1(CBr)C=COC1 | 81 ± 1 | -25 ± 1
C#CC(C)(CO)CBr -> C#CC(C)CBr.C=O | 95 ± 1 | +20 ± 1